Easiest reactions found, calculated (gas phase, no zero-point energy; closed-shell steps only; from a machine-learned potential, ±4 kJ/mol)

C#CCCC(C=O)c1ccc(C#N)cc1

| product | reaction energy (kJ/mol) | barrier (kJ/mol) | kind |
|---|---|---|---|
| N#CC1=C[C@H]2C=C3CC[C@H](C=O)C2=C[C@H]13 | 267 | 379 |  |